Partners for FCC1CS1: lowest computed barriers found (gas phase, electronic energies; relative to the pair in contact; products in contact; ±0.5 kcal/mol)

| partner | products | barrier (kcal/mol) | reaction energy (kcal/mol) |
|---|---|---|---|
| cyanomethanide | N#CCCC([S-])CF | 8.7 | -49.4 |
| bromide | FCC([S-])CBr | 12.6 | 8.6 |
| acetylium | CC(=O)[S+]1CC1CF | 1.1 | -12.1 |
| methaniminium | C1C2C[S+]12.C=N.F | 17.2 | 9.0 |
| ammonium | C1C2C[S+]12.F.N | 15.5 | 7.0 |